Isomers, calculated energies in kJ/mol (gas phase, no zero-point energy; best shapes found; ±3 kJ/mol)

| isomer | energy |
|---|---|
| C=CC1(Cl)CC(=C)CC1=N | 0 |
| C=C/C(Cl)=C1\CC(=C)CN1 | 7 |
| C=C1CNC2(CC=C2Cl)C1 | 73 |

| isomer | energy |
|---|---|
| ClCCB1OCC12CO2 | 0 |
| O[C@@H]1[C@@H](Cl)CB[C@@]12CO2 | 80 |
| O=CC1(BCCCl)CO1 | 105 |
| C=[O+]/C(=[BH-]/CCCl)C=O | 182 |

| isomer | energy |
|---|---|
| CC1=C(CCO)C(=O)C[SiH]1C | 0 |
| CC1=C2CCO[C@@]2(O)C[Si@@H]1C | 16 |
| C/C1=C\CCOC(=O)C[SiH]1C | 21 |

| isomer | energy |
|---|---|
| C/N=C(/CC(C)=O)c1ccco1 | 0 |
| C=N/C(CC(C)=O)=C1\CC=CO1 | 80 |
| [CH2-]/[NH+]=C(/CC(C)=O)c1ccco1 | 104 |

| isomer | energy |
|---|---|
| CNC(=O)Cc1ccc(N)cc1 | 0 |
| C/N=C(/O)Cc1ccc(N)cc1 | 63 |
| C/N=C(/O)CC1=CCC(=N)C=C1 | 175 |
| C=N[C@@]1(O)C[C@]12C=CC(N)=CC2 | 279 |

| isomer | energy |
|---|---|
| CON1CN=C(Br)C1F | 0 |
| CO/N=C(\F)C/N=C/Br | 21 |
| C=NC(Br)/C(F)=N/OC | 25 |